Isomers, calculated energies in kJ/mol (electronic energies, gas phase; best shapes found)

O=C1C=CCC=C1Br  0
C=C1CC=C(Br)C1=O  22 ± 2
OC12C=C1CC=C2Br  295 ± 2

---

C/C(N=O)=C(\O)C(O)CF  0
CO/N=C/[C@@]1(O)O[C@@H]1CF  69 ± 3
CON=C=C(O)C(O)CF  115 ± 3

---

C=C(C)CC(=O)COC  0
C=C(C)/C=C(/O)COC  38 ± 2
C=C1CC(O)(COC)C1  60 ± 2

---

N#CC(CS)CCl  0
N=C1SCC1CCl  27 ± 2
N=C=C(CS)CCl  102 ± 2
ClCC1[C]NSC1  175 ± 2

---

N[C@@H]1SCC(=O)C[C@H]1Cl  0
O[C@@]12CS[C@@H](N1)[C@H](Cl)C2  4 ± 3
C=C(O)CC(Cl)C(N)=S  29 ± 3
N[C@@H]1SCC(O)=C[C@H]1Cl  41 ± 3
N=CC(Cl)CC(=O)CS  70 ± 3
[NH3+]C1SCC(=O)C[C-]1Cl  252 ± 3

---

CC/C(P=O)=C(/C)CN  0
CCC1=C(CN)CP1O  2 ± 3
C=C(CN)/C(CC)=P/O  22 ± 3
CC[C@@H]1P(O)C[C@]12CN2  56 ± 3

---

F[N-]c1co[s+]c1  0
O=S=CC1=CN1F  67 ± 9
F[N+]1=COSC=[C-]1  117 ± 9
FN1C2=CSOC21  146 ± 9

---

COC1=CC(C)NB1  0
C=C/C=C(\BN)OC  37 ± 2
COC1=CC(C)=[NH+][BH2-]1  41 ± 2
B=NC(C)/C=C/OC  126 ± 2

---

NC1=NCSNC1  0
C=NC1(N)CNS1  124 ± 2
C=NC(=[NH2+])CN[S-]  175 ± 9
C=NS/C(N)=[NH+]/[CH2-]  206 ± 2

---

O=C/C=N/C#CCl  0
O=C1CC(Cl)=C=N1  41 ± 9
O=C1CN1C#CCl  86 ± 2